Easiest computed reactions found for C/N=C/OC, by partner (gas phase, electronic energies; reactants and products apart; from a machine-learned potential, ±2 kJ/mol)

phosphine: CNC(P)OC, barrier 182 kJ/mol, ΔE -24 kJ/mol
dimethylamine: C/N=C/N(C)C.CO, barrier 156 kJ/mol, ΔE -14 kJ/mol
dimethylborane: C[N+]1=COC[B-]1(C)C.[H][H], barrier 128 kJ/mol, ΔE -80 kJ/mol
vinyl alcohol: CNC(CC=O)OC, barrier 75 kJ/mol, ΔE -74 kJ/mol
N,N-dimethylvinylamine: C=NC(CCN(C)C)OC, barrier 172 kJ/mol, ΔE -32 kJ/mol